Easiest reactions found, calculated (electronic energies, gas phase; reactants and products apart; closed-shell steps only)

# C=CNC#CS.FC1(CBr)NN1
→ NC(F)(CBr)NC/C=[NH+]\C#C[S-]: barrier 110 ± 4 kJ/mol; energy change -188 ± 4 kJ/mol
→ C=CNC1=C(S)NC(F)(CBr)N1: barrier 180 ± 9 kJ/mol; energy change -362 ± 4 kJ/mol

* * *

# C#CC(N)=C=S.C=C1CC1S
→ C#CC(=[NH2+])[C@]1([S-])C[C@@]12C[C@@H]2S: barrier 30 ± 3 kJ/mol; energy change -93 ± 3 kJ/mol  ([2+1] cycloaddition)
→ C#CC(=[NH2+])[C@]1([S-])C[C@]12C[C@@H]2S: barrier 36 ± 3 kJ/mol; energy change -96 ± 3 kJ/mol  ([2+1] cycloaddition)
→ C#CC(=[NH2+])[C@]1([S-])C[C@@]12C[C@H]2S: barrier 38 ± 3 kJ/mol; energy change -89 ± 3 kJ/mol  ([2+1] cycloaddition)
→ NC1=C=CC[C@]2(C[C@H]2S)C1=S: barrier 100 ± 3 kJ/mol; energy change -218 ± 3 kJ/mol  ([4+2] cycloaddition)
→ C#CC(=C=S)N[C@]1(C)C[C@@H]1S: barrier 176 ± 3 kJ/mol; energy change -143 ± 3 kJ/mol  (addition)

* * *

# CSC(O)/C=C(\C)[SiH3]
→ C=S.CC([SiH3])/C=C/O: barrier 173 ± 2 kJ/mol; energy change 113 ± 2 kJ/mol
→ C/C([SiH3])=C\C=O.CS: barrier 194 ± 2 kJ/mol; energy change 53 ± 2 kJ/mol  (loss of methanethiol)
→ C=C([SiH3])/C=C/O.CS: barrier 207 ± 2 kJ/mol; energy change 79 ± 2 kJ/mol  (loss of methanethiol)
→ C=C([SiH3])/C=C/SC.O: barrier 255 ± 2 kJ/mol; energy change 41 ± 2 kJ/mol  (loss of water)
→ CS[C@H]1O[C@H]1[C@@H](C)[SiH3]: barrier 323 ± 2 kJ/mol; energy change 52 ± 2 kJ/mol

* * *

# C/C=C1\SC1F.C=C(Cl)C(C)O
→ C=C[C@]1([C@@](C)(Cl)[C@@H](C)O)S[C@@H]1F: barrier 156 ± 4 kJ/mol; energy change -128 ± 4 kJ/mol  (addition)
→ C=C(Cl)[C@H](C)O[C@]1(CC)S[C@H]1F: barrier 210 ± 4 kJ/mol; energy change -102 ± 4 kJ/mol  (addition)
→ C=C(Cl)[C@H](C)O[C@H](C)[C@H]1S[C@H]1F: barrier 212 ± 4 kJ/mol; energy change -99 ± 4 kJ/mol  (addition)
→ C=C(Cl)[C@H](C)O[C@@]1(CC)S[C@H]1F: barrier 227 ± 4 kJ/mol; energy change -94 ± 4 kJ/mol  (addition)

* * *

# CN[C@]1(N)CC[C@]1(C)N
→ CC1(N)CCC1=N.CN: barrier 243 ± 3 kJ/mol; energy change 73 ± 3 kJ/mol  (loss of methylamine)
→ C=C1CCC1(N)NC.N: barrier 305 ± 3 kJ/mol; energy change 90 ± 3 kJ/mol  (loss of ammonia)
→ CNC1=CCC1(C)N.N: barrier 324 ± 3 kJ/mol; energy change 70 ± 3 kJ/mol  (loss of ammonia)

* * *

# CC(N=O)C(=O)NO
→ C/C=N/O.O=C=NO: barrier 174 ± 2 kJ/mol; energy change 49 ± 2 kJ/mol
→ C=CC(=O)NO.N=O: barrier 195 ± 2 kJ/mol; energy change 110 ± 9 kJ/mol
→ C/C(=N/O)C(=O)NO: barrier 251 ± 2 kJ/mol; energy change -79 ± 2 kJ/mol  ([1,3] hydrogen shift)

* * *

# C#Cc1ccccc1.C=CC=C
→ C1=CCC(c2ccccc2)=CC1: barrier 101 ± 2 kJ/mol; energy change -244 ± 2 kJ/mol  ([4+2] cycloaddition)
→ C#CC1=CC=C[C@H]2CC=CC[C@@H]12: barrier 153 ± 2 kJ/mol; energy change -42 ± 2 kJ/mol  ([4+2] cycloaddition)
→ C=C=CCC(=C)c1ccccc1: barrier 188 ± 2 kJ/mol; energy change -96 ± 2 kJ/mol  (addition)

* * *

# C#Cc1ccc(C(F)(F)F)cc1.C=CC=C
→ C#CC1=CC=C(C(F)(F)F)[C@H]2CC=CC[C@@H]12: barrier 148 ± 5 kJ/mol; energy change -52 ± 5 kJ/mol  ([4+2] cycloaddition)
→ C#CC1(CC=C=C)C=CC(C(F)(F)F)=CC1: barrier 271 ± 5 kJ/mol; energy change 104 ± 5 kJ/mol  (addition)

* * *

# C#CCCl.C=CC=C
→ ClCC1=CCC=CC1: barrier 93 ± 2 kJ/mol; energy change -264 ± 2 kJ/mol  ([4+2] cycloaddition)
→ C=CC(C)C=C=CCl: barrier 140 ± 2 kJ/mol; energy change -100 ± 2 kJ/mol  (addition)
→ C=C=CCC(=C)CCl: barrier 175 ± 2 kJ/mol; energy change -113 ± 2 kJ/mol  (addition)
→ C=C=CC(C=C)CCl: barrier 215 ± 9 kJ/mol; energy change -105 ± 2 kJ/mol

* * *

# C#CS.C=CC=C
→ C=CC(C)C=C=S: barrier 72 ± 2 kJ/mol; energy change -156 ± 2 kJ/mol  (addition)
→ C=CCCC=C=S: barrier 90 ± 2 kJ/mol; energy change -151 ± 2 kJ/mol  (addition)
→ SC1=CCC=CC1: barrier 93 ± 2 kJ/mol; energy change -260 ± 2 kJ/mol  ([4+2] cycloaddition)

* * *

# C#CC1CCC1.C=CC=C
→ C1=CCC(C2CCC2)=CC1: barrier 105 ± 2 kJ/mol; energy change -245 ± 2 kJ/mol  ([4+2] cycloaddition)
→ C=C=CCC(=C)C1CCC1: barrier 184 ± 2 kJ/mol; energy change -98 ± 2 kJ/mol  (addition)
→ C/C=C/CC#CC1CCC1: barrier 266 ± 2 kJ/mol; energy change -103 ± 2 kJ/mol  (addition)

* * *

# C#CC(C)=O.C=CC=C
→ CC(=O)C1=CCC=CC1: barrier 77 ± 2 kJ/mol; energy change -274 ± 2 kJ/mol  ([4+2] cycloaddition)
→ C#CC1(C)CC=CCO1: barrier 121 ± 2 kJ/mol; energy change -95 ± 2 kJ/mol  ([4+2] cycloaddition)
→ C=CC1C=C=C(C)OC1: barrier 166 ± 2 kJ/mol; energy change 3 ± 2 kJ/mol  ([4+2] cycloaddition)
→ C#CC(=C)OC(C)C=C: barrier 169 ± 2 kJ/mol; energy change -17 ± 2 kJ/mol  (addition)
→ C#CC(=C)OCCC=C: barrier 186 ± 2 kJ/mol; energy change -11 ± 2 kJ/mol  (addition)